[R]CC=C=O with methanethiol (addition): computed barriers for 5 substituents R (gas phase, electronic energies; relative to separate molecules; lowest routes found; ±0.6 kcal/mol)

R = oxiranyl: CS.O=C=CCC1CO1 → CS/C(O)=C/CC1CO1

| R | barrier (kcal/mol) | reaction energy (kcal/mol) |
|---|---|---|
| oxiranyl | 29.8 | -19.4 |
| methoxy | 30.4 | -18.6 |
| 2-oxopropyl | 31.6 | -16.5 |
| nitro | 27.8 | -21.5 |
| H | 30.9 | -16.6 |